Partners for O=C1C=C(Cl)C(=O)N1: lowest calculated barriers found (gas phase, no zero-point energy; reactants and products apart; ±0.03 eV)

borane: BC1(Cl)CC(=O)NC1=O, barrier -0.13 eV, ΔE -1.47 eV
ozone: O=C1NC(=O)[C@]2(Cl)OOO[C@H]12, barrier 0.30 eV, ΔE -2.08 eV
diazomethane: O=C1NC(=O)[C@]2(Cl)N=NC[C@H]12, barrier 0.36 eV, ΔE -1.51 eV
cyclopentadiene: O=C1NC(=O)[C@@]2(Cl)[C@H]3C=C[C@H](C3)[C@@H]12, barrier 0.41 eV, ΔE -1.45 eV
methylamine: CN.O=C1C=C(Cl)C(O)=N1, barrier 0.48 eV, ΔE 0.86 eV
acetic acid: CC(=O)OC1(O)NC(=O)C=C1Cl, barrier 0.62 eV, ΔE 0.05 eV
hydroxyborane: O=C1NC(OBO)C=C1Cl, barrier 0.68 eV, ΔE -1.77 eV
1-methoxybutadiene: CO[C@H]1C=CC[C@@H]2C(=O)NC(=O)[C@]12Cl, barrier 0.68 eV, ΔE -1.62 eV
isoprene: CC1=CC[C@H]2C(=O)NC(=O)[C@@]2(Cl)C1, barrier 0.75 eV, ΔE -2.08 eV
hydrogen chloride: O=C1NC(O)(Cl)C=C1Cl, barrier 0.95 eV, ΔE 0.21 eV
dimethylamine: CN(C)C1(O)NC(=O)C=C1Cl, barrier 1.28 eV, ΔE -0.25 eV
furan: O=C1C=C(Cl)[C@]2(N1)O[C@H]1C=C[C@@H]2O1, barrier 1.41 eV, ΔE 0.60 eV
hydrogen sulfide: O=C1NC(O)(S)C=C1Cl, barrier 1.49 eV, ΔE 0.14 eV
hydroxylamine: NOC1(O)NC(=O)C=C1Cl, barrier 1.66 eV, ΔE -0.14 eV